Loss of ethylene, calculated (gas phase, no zero-point energy; products apart; closed-shell steps only; ±0.03 eV)

(reaction energy, barrier; eV)
C=CN(CC)CC(C)Cl → C/C=N\CC(C)Cl.C=C: 0.85, 2.81
C=C[SiH2]/C=C(\C)N → C=C.CC(=N)C=[SiH2]: 2.07, 3.30
CCCN(C)OCNC → C=C.CNCON(C)C: 1.13, 3.98
CCC(=C=COC)CN → C=C.COCC#CCN: 1.35, 2.64
C=CC(N)(N)N → C=C.N=C(N)N: 0.27, 3.19
C=C[C@](OCC)([SiH2]C)[C@@H](C)Cl → C=C.C=C[C@](O)([SiH2]C)[C@@H](C)Cl: 0.69, 3.09